Easiest reactions found, calculated (gas phase, no zero-point energy; reactants and products apart; closed-shell steps only)

**C=C(Cl)/N=C/C(=O)CC**

| product | barrier (kcal/mol) | reaction energy (kcal/mol) |
|---|---|---|
| C#C/N=C/C(=O)CC.Cl | 58.9 ± 0.6 | 37.6 ± 0.6 |
| C=C(Cl)N=C=C(O)CC | 69.1 ± 0.6 | 27.4 ± 0.6 |
| C=C(Cl)/N=C/C(O)=C\C | 70.9 ± 0.6 | 3.9 ± 0.6 |
| C=C(Cl)N=C=C=O.CC | 90.5 ± 2.1 | 55.0 ± 0.6 |

**B[C@@H]1CCN[C@H](C)O1**

| product | barrier (kcal/mol) | reaction energy (kcal/mol) |
|---|---|---|
| BC(O)CC/N=C/C | 64.8 ± 0.6 | 10.9 ± 0.6 |
| BC(CCN)OC=C | 76.6 ± 0.6 | 22.0 ± 0.6 |
| B/C=C/CNC(C)O | 81.2 ± 0.6 | 6.2 ± 0.6 |
| BC1CCN=CO1.C | 94.4 ± 0.6 | 11.5 ± 0.6 |

**Cc1ncc(CO)o1**

| product | barrier (kcal/mol) | reaction energy (kcal/mol) |
|---|---|---|
| CC#[N+]/C=C(\[O-])CO | 44.9 ± 0.6 | 42.3 ± 0.6 |
| CC1=NCC2(CO2)O1 | 74.0 ± 0.6 | 20.4 ± 0.6 |
| C=C1NC=C(CO)O1 | 81.2 ± 0.6 | 25.3 ± 0.6 |
| C=O.Cc1ncco1 | 84.0 ± 0.6 | 20.8 ± 0.6 |
| CC1N=C/C(=C/O)O1 | 84.3 ± 0.6 | 12.6 ± 0.6 |
| C=C1C=NC(C)(O)O1 | 86.1 ± 0.6 | 5.2 ± 0.6 |

**C#CC(=N)SC.O=NC1CC1=O**

| product | barrier (kcal/mol) | reaction energy (kcal/mol) |
|---|---|---|
| C#C/C(=[NH+]\C(=O)C/C=N/[O-])SC | 11.7 ± 0.8 | -25.7 ± 2.2 |
| CSC(=N)C1=CON1C1CC1=O | 39.3 ± 2.2 | -26.4 ± 0.8 |

**CCC1NS1**

| product | barrier (kcal/mol) | reaction energy (kcal/mol) |
|---|---|---|
| CC/C=[NH+]\[S-] | 30.7 ± 0.3 | -3.0 ± 0.3 |
| CCC=S=N | 43.6 ± 0.4 | 13.6 ± 0.4 |
| CCC(=N)S | 46.7 ± 2.1 | -20.0 ± 0.3 |
| CC/C=N/S | 57.0 ± 0.3 | -6.5 ± 0.3 |

**C=CCC(CC)(OC)SC**

| product | barrier (kcal/mol) | reaction energy (kcal/mol) |
|---|---|---|
| C=CCC(CC)OC.C=S | 71.8 ± 2.1 | 30.4 ± 0.7 |
| C/C=C(/OC)SC.C=CC | 72.0 ± 0.7 | 23.6 ± 0.7 |
| CC[C@@]1(OC)C[C@H](C)CS1 | 90.2 ± 0.7 | -20.5 ± 0.7 |
| CC[C@@]1(SC)C[C@@H](C)CO1 | 92.4 ± 0.7 | -22.4 ± 0.7 |
| CCC1(OC)CCCCS1 | 101.3 ± 0.9 | -22.2 ± 0.7 |

**CC1=NSOC1**

| product | barrier (kcal/mol) | reaction energy (kcal/mol) |
|---|---|---|
| CC1=CO[SH+][N-]1 | 48.3 ± 0.4 | 33.2 ± 0.4 |
| CC(C=O)N=S | 61.2 ± 2.1 | 18.0 ± 2.0 |
| C/C(=C/O)N=S | 76.5 ± 2.0 | 8.6 ± 2.0 |
| C=C1COSN1 | 78.0 ± 0.4 | 14.4 ± 0.4 |

**CC1C=C=N/C(=N/CP)C1**

| product | barrier (kcal/mol) | reaction energy (kcal/mol) |
|---|---|---|
| CC1C=CN=C(N2CP2)C1 | 55.7 ± 0.7 | -42.2 ± 0.7 |